Lowest calculated barriers found (electronic energies, gas phase; products apart; from a machine-learned potential)

Reactant: CC(C)(O)C(C)(C)OCO
Product: C=O.CC(C)(O)C(C)(C)O
Reaction energy: 0.61 ± 0.02 eV
Barrier: 2.06 ± 0.02 eV

Reactant: CC(C)(O)C(C)(C)OCO
Product: CC1(C)OCOC1(C)C.O
Reaction energy: 0.07 ± 0.02 eV
Barrier: 2.34 ± 0.02 eV

Reactant: CC(C)(O)C(C)(C)OCO
Product: C=C(C)C(C)(C)OCO.O
Reaction energy: 0.68 ± 0.02 eV
Barrier: 3.12 ± 0.02 eV

Reactant: CC(C)(O)C(C)(C)OCO
Product: C.CC(=O)C(C)(C)OCO
Reaction energy: 0.37 ± 0.02 eV
Barrier: 3.73 ± 0.02 eV

Reactant: CC(C)(O)C(C)(C)OCO
Product: CC(C)C(C)(C)O.O=CO
Reaction energy: -0.34 ± 0.02 eV
Barrier: 3.86 ± 0.09 eV